Lowest calculated barriers found (gas phase, electronic energies; products apart; machine-learned potential)

C=C(Cl)C(C)Br

| product | barrier (eV) | reaction energy (eV) |
|---|---|---|
| C/C=C(/Cl)CBr | 2.08 ± 0.09 | 0.04 ± 0.02 |
| Br.C=CC(=C)Cl | 2.32 ± 0.02 | 0.81 ± 0.02 |
| C[C@@H]1C[C@]1(Cl)Br | 2.73 ± 0.09 | 0.54 ± 0.02 |
| C#CC(C)Br.Cl | 3.30 ± 0.02 | 1.41 ± 0.02 |
| C=C(C)C(Cl)Br | 4.26 ± 0.02 | 0.10 ± 0.02 |


C=CC(=O)/C(Cl)=N\C

| product | barrier (eV) | reaction energy (eV) |
|---|---|---|
| C=N[C@@]1(Cl)C(=O)[C@H]1C | 2.28 ± 0.02 | 0.98 ± 0.03 |


C/C=N/OC1CN=CP1C

| product | barrier (eV) | reaction energy (eV) |
|---|---|---|
| C[C@@H]1NO[C@@H]2C=N[C@H]1P2C | 2.16 ± 0.03 | 0.12 ± 0.03 |
| CCN=O.Cp1ccnc1 | 2.50 ± 0.03 | 1.08 ± 0.03 |
| C.C/C=N/OC1C=NC=P1 | 3.10 ± 0.03 | 0.97 ± 0.03 |
| C/C=N/OC12CN1CP2C | 3.58 ± 0.03 | 1.44 ± 0.03 |